[R]C(C)=NO (loss of methane): calculated barriers for 11 substituents R (electronic energies, gas phase; closed-shell steps only; lowest routes found)

R = trifluoromethyl: C/C(=N\O)C(F)(F)F → C.[O-][N+]#CC(F)(F)F

barrier, kcal/mol
C/C=N\O → C.C#[N+][O-]: 80.3 ± 0.3
C/C(C#N)=N\O → C.N#CC#[N+][O-]: 81.9 ± 0.4
CC/C(C)=N/O → C.CCC#[N+][O-]: 77.3 ± 0.4
C/C(=N\O)P(C)C → C.CP(C)#CN=O: 74.4 ± 0.5
C/C(=N\O)C(C)C → C.CC(C)C#[N+][O-]: 76.5 ± 0.5
CC(=O)C/C(C)=N/O → C.CC(=O)CC#[N+][O-]: 79.0 ± 0.6
C/C(Cl)=N\O → C.[O-][N+]#CCl: 84.2 ± 0.4
C/C(=N\O)S(C)(=O)=O → C.CS(=O)([O-])=C=[N+]=O: 84.9 ± 0.6
C/C(=N\O)[Si](C)(C)C → C.C[Si](C)(C)C#[N+][O-]: 69.3 ± 0.6
C/C(=N\O)C(F)(F)F → C.[O-][N+]#CC(F)(F)F: 85.9 ± 0.6
C/C(CCl)=N\O → C.[O-][N+]#CCCl: 80.5 ± 0.4